Lowest calculated barriers found (gas phase, no zero-point energy; reactants and products apart; closed-shell steps only; from a machine-learned potential)

C=N[C@@H](S)[C@H]1NO1

| product | reaction energy (kcal/mol) | barrier (kcal/mol) | kind |
|---|---|---|---|
| C=NC=S.NC=O | -48 ± 1 | 36 ± 1 |  |
| C=[NH+][C@@H]([S-])[C@H]1NO1 | 18 ± 1 | 38 ± 1 | [1,3] hydrogen shift |
| C=NC(S)C(N)=O | -71 ± 1 | 40 ± 2 |  |
| C=NC(S)/C=[NH+]/[O-] | -6 ± 1 | 47 ± 1 | ring opening |


C=CCC(=O)OC(C=C)B(O)O

| product | reaction energy (kcal/mol) | barrier (kcal/mol) | kind |
|---|---|---|---|
| C=CC[C@@]1(O)OB(O)[C@@H](C=C)O1 | 9 ± 1 | 51 ± 1 |  |
| C=CCC(=O)OC/C=C/B(O)O | -3 ± 1 | 64 ± 1 | [3,3] sigmatropic shift |
| C=C=CB(O)O.C=CCC(=O)O | 18 ± 1 | 81 ± 1 |  |


CC(C1=CNO1)=C(O)O

| product | reaction energy (kcal/mol) | barrier (kcal/mol) | kind |
|---|---|---|---|
| C/C(C(=O)O)=C(/O)C=N | -79 ± 1 | 14 ± 1 |  |
| CC(=C=CNO)C(=O)O | -15 ± 1 | 28 ± 1 |  |


C=CCCC(=O)OCC=C

| product | reaction energy (kcal/mol) | barrier (kcal/mol) | kind |
|---|---|---|---|
| C=CCCC(=O)O/C=C\C | -3 ± 1 | 64 ± 1 |  |
| C=CCOC1(O)CC=CC1 | 9 ± 1 | 70 ± 1 |  |
| C=CC/C=C(/O)OCC=C | 28 ± 1 | 75 ± 1 | [1,3] hydrogen shift |
| C=CCCC1(O)CC=CO1 | 3 ± 1 | 75 ± 1 |  |
| C=CCCC(=O)CCC=O | -3 ± 1 | 77 ± 1 |  |
| C=CCC=C=O.C=CCO | 41 ± 1 | 84 ± 1 |  |
| C=CCOC1CC=CCO1 | 16 ± 1 | 95 ± 1 |  |
| C=CC1CCCOC(=O)C1 | -14 ± 1 | 101 ± 1 |  |


C=CCOC(=O)Cc1ccc(N)cc1

| product | reaction energy (kcal/mol) | barrier (kcal/mol) | kind |
|---|---|---|---|
| C=C=C.Nc1ccc(CC(=O)O)cc1 | 25 ± 1 | 66 ± 1 |  |


C=C[C@@H](Br)OC(=O)C[C@@H]1CO1

| product | reaction energy (kcal/mol) | barrier (kcal/mol) | kind |
|---|---|---|---|
| O=C(CC1CO1)OC/C=C/Br | 1 ± 1 | 46 ± 1 | [3,3] sigmatropic shift |
| Br.C=C=COC(=O)CC1CO1 | 34 ± 1 | 53 ± 2 | loss of hydrogen bromide |
| C=CC(Br)OC(=O)/C=C/CO | -12 ± 1 | 55 ± 1 |  |
| C[C@@H]1O/C(=C\[C@@H]2CO2)O[C@@H]1Br | 9 ± 1 | 60 ± 1 |  |
| C=CC(Br)OC(=O)CC(C)=O | -28 ± 1 | 62 ± 2 |  |


C=C(/C=C/Oc1ccccc1)B(O)O

| product | reaction energy (kcal/mol) | barrier (kcal/mol) | kind |
|---|---|---|---|
| C=C1CC(Oc2ccccc2)OB1O | -8 ± 1 | 69 ± 1 |  |


CC1=C(N)C(O)CC1

| product | reaction energy (kcal/mol) | barrier (kcal/mol) | kind |
|---|---|---|---|
| C[C@@H]1CC[C@H]2O[C@@]12N | 11 ± 1 | 57 ± 1 |  |
| CC1=CCC=C1N.O | 11 ± 1 | 68 ± 1 | loss of water |
| C=C1CCC(O)C1=N.[H][H] | 34 ± 1 | 69 ± 1 | loss of hydrogen |
| C/C(=[C-]\[NH3+])CCC=O | 70 ± 1 | 78 ± 1 |  |
| C=C1CCC=C1N.O | 13 ± 1 | 82 ± 1 | loss of water |
| CC/C(C)=C(/N)C=O | 6 ± 1 | 87 ± 1 |  |
| C/C(=C\N)CCC=O | 13 ± 1 | 87 ± 1 |  |


C=C(CC)C1=C(O)C1O

| product | reaction energy (kcal/mol) | barrier (kcal/mol) | kind |
|---|---|---|---|
| C=C(CC)/C([C]O)=C/O | 4 ± 1 | 29 ± 1 | ring opening |
| CC/C(C)=C1/C(=O)C1O | -5 ± 1 | 34 ± 1 | [1,5] hydrogen shift |
| C=C(CC)C1=CC1=O.O | -2 ± 1 | 44 ± 1 | loss of water |
| C=C(CC)C(=C=O)CO | -33 ± 1 | 61 ± 1 |  |
| CCC(C)=C1C(O)=C1O | 12 ± 1 | 66 ± 1 | [1,5] hydrogen shift |


BC1CCC1.FC#C[C-]1C2O[S+]12

| product | reaction energy (kcal/mol) | barrier (kcal/mol) | kind |
|---|---|---|---|
| BC(F)(/[C-]=C1\C2O[S+]12)C1CCC1 | -3 ± 2 | 13 ± 1 |  |
| C#C[C-]1C2O[S+]12.FBC1CCC1 | -70 ± 1 | 30 ± 1 |  |
| B[C@@H]1CC[C@H]1C(F)=C=C1COS1 | -40 ± 1 | 61 ± 1 |  |


C[C@]1(N)O[C@@]1(C)NCCl

| product | reaction energy (kcal/mol) | barrier (kcal/mol) | kind |
|---|---|---|---|
| C=N[C@]1(C)O[C@]1(C)N.Cl | 17 ± 1 | 27 ± 1 | loss of hydrogen chloride |
| C=C(N)C(C)(O)NCCl | -6 ± 1 | 33 ± 1 |  |
| C=C(NCCl)C(C)(N)O | -8 ± 1 | 38 ± 1 |  |
| CC(=N)C(C)(O)NCCl | -6 ± 1 | 59 ± 1 |  |


C=CC(COC)OC(=O)CCC

| product | reaction energy (kcal/mol) | barrier (kcal/mol) | kind |
|---|---|---|---|
| CCCC(=O)OC/C=C/COC | 1 ± 1 | 46 ± 1 | [3,3] sigmatropic shift |
| C=C=CCOC.CCCC(=O)O | 26 ± 1 | 66 ± 1 |  |